Calculated barriers (electronic energies, gas phase; relative to the pair in contact; ±0.6 kcal/mol)

C=C[O-:2].CS[CH2:1]C(=O)F → C=C[OH:2].CS/[CH:1]=C(/[O-])F (hydrogen transfer between molecules): broken C1–H3; formed H3–O2; barrier 3 kcal/mol

C=C[O-:3].O=C(F)C[S:1][CH3:2] → C=C[O:3][CH3:2].O=C(F)C[S-:1] (substitution at carbon): broken S1–C2; formed C2–O3; barrier 63 kcal/mol

C=C[O-:4].C[S:3][CH2:1][C:2](=O)F → C=C[O:4][CH2:1][C:2]([O-])(F)[S:3]C (two become one): broken C1–S3; formed C1–O4, C2–S3; barrier 63 kcal/mol